Isomers by computed energy, kJ/mol (gas phase, no zero-point energy; best shapes found)

| isomer | energy |
|---|---|
| CC(=O)C1(F)OC1=O | 0 |
| CC(=O)OC(F)=C=O | 20 ± 2 |
| C[C@]12OC(=O)[C@@]1(F)O2 | 57 ± 2 |

---

| isomer | energy |
|---|---|
| C/N=C1\C=C[SiH](Cl)C1 | 0 |
| CNC1=C(Cl)[SiH2]C=C1 | 170 ± 2 |
| C=NC1=CC[SiH2]C1Cl | 179 ± 2 |
| C/N=C1\C=C[SiH2]C1Cl | 180 ± 2 |
| CNC1=CC=[SiH]C1Cl | 257 ± 2 |
| C=[NH+][C-]1C=C[SiH2]C1Cl | 267 ± 2 |

---

| isomer | energy |
|---|---|
| CCC1=NN/C(=N/Br)C1 | 0 |
| CCC1=NN=C(NBr)C1 | 45 ± 3 |
| CCC1C=C(NBr)N=N1 | 82 ± 3 |
| CCC1=CC(NBr)N=N1 | 90 ± 3 |

---

| isomer | energy |
|---|---|
| O=CNC1CS1 | 0 |
| O/C=N/C1CS1 | 33 ± 2 |
| C=C(S)/N=C/O | 37 ± 2 |
| O/C=N/CC=S | 54 ± 2 |
| OC/N=C\C=S | 106 ± 2 |
| C=[S+][CH-]/N=C/O | 180 ± 2 |
| OC=[N+]=CC[S-] | 242 ± 9 |

---

| isomer | energy |
|---|---|
| CC1(C)CBNC1Br | 0 |
| CC(C)(CBr)CB=N | 53 ± 2 |
| B=NC(Br)C(C)(C)C | 105 ± 2 |
| CC1(C)C[BH2-][NH+]=C1Br | 127 ± 2 |

---

| isomer | energy |
|---|---|
| CCN1CN(C)C(=N)CCN1 | 0 |
| C=NCN(CNCC)C(=C)N | 11 ± 3 |
| C=NN1CN(C)[C@](C)(N)[C@@H]1C | 17 ± 3 |
| C=NN(CC)CN(C)C(=C)N | 65 ± 3 |
| C=NN(CC)C[NH+](C)C(=C)[NH-] | 213 ± 3 |
| C=NN1CCC[C-]([NH3+])N(C)C1 | 283 ± 3 |